Calculated relative energies of isomers, kJ/mol (gas phase, no zero-point energy; best shapes found; machine-learned potential, ±3 kJ/mol)

isomer,energy
CC1(C#N)OCCC=C1CN,0
C=C(C#N)/C(=C\CCO)CN,58
CC(=C=N)/C(=C\CC=O)CN,107

isomer,energy
CCC(=O)/C(C#N)=C\C=C=O,0
N=C=C1C(=O)CC/C1=C/C=O,23
N=C=C1C(=O)CC/C1=C\C=O,30
CCC(=O)C(=C=CC=O)C#N,90
C#C/C(C#N)=C(/CC)OC=O,113